Calculated relative energies of isomers, kcal/mol (gas phase, electronic energies; best shapes found; machine-learned potential)

isomer,energy
CC(=O)C=C=C(N)N,0.0
CC(=C=C(N)N)C=O,2.6 ± 0.6
CC(O)C#CC(=N)N,7.0 ± 0.6
CC1C(=O)C1=C(N)N,10.6 ± 0.6
C=CC(O)=C=C(N)N,11.5 ± 0.6
CCOC#CC(=N)N,21.7 ± 0.6
CC1OC1=C=C(N)N,33.1 ± 0.6

isomer,energy
CC#CCC(C)=C=S,0.0
C=C=C(C)SC#CC,13.8 ± 0.6
C#C/C(C)=[S+]\[C-]=C\C,45.5 ± 0.6

isomer,energy
N#SNSSC(O)=S,0.0
S=C1ONSNSS1,19.6 ± 0.6
S=NSNOC(=S)S,41.3 ± 2.1

isomer,energy
C=C(O)/C=C(\C#CC)C=N,0.0
CC#CC(=C=C(C)O)C=N,17.4 ± 0.7
C/C=C1C(C=N)=C\1C(C)=O,20.4 ± 0.7

isomer,energy
CC1C=C(O)C=NN1,0.0
CC1=NN=CC(O)C1,2.7 ± 0.6
CC1(O)C=NN=CC1,4.2 ± 0.6
CC1CC(O)=CN=N1,5.3 ± 0.6
C=C(O)/C=N\N=C/C,8.9 ± 0.6
CC1=NN2CC2(O)C1,12.2 ± 0.6
C[C@@H]1[C@H]2[C@@H](O)C=NN21,19.4 ± 0.6
O[C@@H]1C=NN2C[C@H]2C1,23.2 ± 0.6

isomer,energy
CSCO/C=[NH+]\C(C)=O,0.0
CSCO/C=N\C(C)=[OH+],5.8 ± 0.6
C=[S+]COCNC(C)=O,16.0 ± 0.6

isomer,energy
C=N[Si@@H]1OCO[C@@H]1O,0.0
C=N[SiH](C=O)OCO,1.9 ± 0.6
[CH2-]/[NH+]=[SiH]/OCOC=O,27.4 ± 0.6

isomer,energy
CCC(=O)C(C)C(=O)CC=O,0.0
CCC(=O)[C@@]1(O)C=CO[C@@H]1C,7.0 ± 0.5
C=CC(O)(CC=O)C(=O)CC,11.2 ± 0.4
C=C[C@@]1(C(=O)CC)C[C@H](O)O1,23.7 ± 0.5
C=COC/C=C(\O)C(=O)CC,24.5 ± 0.5

isomer,energy
C=C1NC=C=C1N=C=S,0.0
CC1=NC=C2C(=S)N=C21,4.1 ± 2.1
CC1=C(N=C=S)C=C=N1,11.2 ± 2.1
CC1=NC=C=C1N=C=S,14.0 ± 2.1

isomer,energy
CCC(C)PCC/N=C\N,0.0
CCC(C)PC/C=N\CN,9.6 ± 0.7
C=NCNCPC(C)CC,19.1 ± 0.7
CCC(C)P/C=C\[N-]C[NH3+],43.4 ± 0.7